Computed reactions, easiest found (gas phase, no zero-point energy; relative to separate molecules; products apart, ions in contact; closed-shell steps only)

Reactions of CCC(CC)[SiH2]C

| product | barrier (kJ/mol) | reaction energy (kJ/mol) | kind |
|---|---|---|---|
| C.C=C(CC)[SiH2]C | 387 ± 9 | 72 ± 2 | loss of methane |
| C=C.CCC[SiH2]C | 457 ± 2 | 98 ± 2 | loss of ethylene |

Reactions of FCC1=CCO1.OC1SCN1O

| product | barrier (kJ/mol) | reaction energy (kJ/mol) | kind |
|---|---|---|---|
| O[C@H]1SCN1O[C@@H]1CO[C@H]1CF | 276 ± 4 | -83 ± 4 | addition |

Reactions of O=C1N=N[C@H]2[C@@H](S)[C@@H](F)[C@@H]12

| product | barrier (kJ/mol) | reaction energy (kJ/mol) | kind |
|---|---|---|---|
| O=C1NN=C[C@H]1[C@H](F)C=S | 132 ± 3 | -79 ± 3 |  |

Reactions of CC(=O)N1C[C@H](N)[C@@H]1O

| product | barrier (kJ/mol) | reaction energy (kJ/mol) | kind |
|---|---|---|---|
| C/C(O)=N\CC(N)C=O | 87 ± 3 | 8 ± 3 |  |
| CC(=O)N(C)C(O)C=N | 383 ± 3 | -8 ± 3 |  |

Reactions of CN[C@](C)(Cl)[C@H](C)F

| product | barrier (kJ/mol) | reaction energy (kJ/mol) | kind |
|---|---|---|---|
| C/[NH+]=C(\C)C(C)F.[Cl-] | 75 ± 2 | 27 ± 2 | dissociation |
| C=C(NC)C(C)F.Cl | 107 ± 2 | 77 ± 2 | loss of hydrogen chloride |
| CN[C@H](CCl)[C@H](C)F | 236 ± 2 | 27 ± 2 |  |
| C=CC(C)(Cl)NC.F | 265 ± 2 | 70 ± 2 | loss of hydrogen fluoride |

Reactions of C=CC1=NC(=O)[SiH](N)NC1

| product | barrier (kJ/mol) | reaction energy (kJ/mol) | kind |
|---|---|---|---|
| C=CC1=N[SiH](N)NC1.[C-]#[O+] | 120 ± 3 | -65 ± 3 | loss of carbon monoxide |
| C=CC1=N[C@]2(O)N(C1)[Si@@H]2N | 273 ± 3 | 126 ± 3 |  |
| C=CC1=CN[SiH](N)N1[C]O | 290 ± 3 | 59 ± 3 |  |
| C/C=C(\C/[NH+]=[Si-]/N)N=C=O | 300 ± 3 | 7 ± 3 |  |

Reactions of CC1(F)N=C1N.S=C1CCC=N1

| product | barrier (kJ/mol) | reaction energy (kJ/mol) | kind |
|---|---|---|---|
| CC1(F)N=C1N.S=C1CC=CN1 | 94 ± 4 | -36 ± 4 | hydrogen shift, carried by another molecule |
| C[C@]1(F)N=C1N[C@@]1([S-])CCC=[NH+]1 | 194 ± 4 | 0 ± 4 | addition |

Reactions of CC#CC[C@](C)(O)O[C@H](C)F

| product | barrier (kJ/mol) | reaction energy (kJ/mol) | kind |
|---|---|---|---|
| CC#CCC(C)=O.CC(O)F | 217 ± 3 | 50 ± 3 |  |
| C.CC#CCC(=O)OC(C)F | 378 ± 3 | 17 ± 3 | loss of methane |

Reactions of COC1=C(Cl)C(F)C1

| product | barrier (kJ/mol) | reaction energy (kJ/mol) | kind |
|---|---|---|---|
| C=C(OC)/C(Cl)=C/F | 142 ± 2 | -9 ± 2 | ring opening |
| COC1(F)CC=C1Cl | 226 ± 2 | -4 ± 2 | [1,3] shift of a group |
| C[C@]1(Cl)C(=O)C[C@H]1F | 267 ± 9 | -89 ± 2 | [1,3] shift of a group |
| COC1=C(Cl)C=C1.F | 274 ± 3 | 218 ± 2 | loss of hydrogen fluoride |

Reactions of F[C@H]1O[C@@H]1[BH2-][O+]1C[C@H]1CBr

| product | barrier (kJ/mol) | reaction energy (kJ/mol) | kind |
|---|---|---|---|
| C[C@@H](CBr)OB[C@H]1O[C@@H]1F | 180 ± 3 | -251 ± 3 |  |
| F[C@H]1O[C@@H]1BOCCCBr | 189 ± 3 | -239 ± 3 |  |
| BrCC1CBOC1.O=CF | 212 ± 3 | -350 ± 3 |  |

Reactions of O=C[C@H]1/C(=N/O)[C@H]1S

| product | barrier (kJ/mol) | reaction energy (kJ/mol) | kind |
|---|---|---|---|
| [O-]/C=C/C(C=[SH+])=N/O | 120 ± 9 | 96 ± 9 | ring opening |
| O/C=C/C(C=S)=N/O | 158 ± 2 | -78 ± 2 |  |
| O=C[C@@H]1[C@H](S)[C@@H]1N=O | 276 ± 2 | 11 ± 2 | [1,3] hydrogen shift |

Reactions of C=CCCC(N)Cl

| product | barrier (kJ/mol) | reaction energy (kJ/mol) | kind |
|---|---|---|---|
| C=CCCC=N.Cl | 105 ± 2 | 76 ± 2 | loss of hydrogen chloride |
| C[C@H]1CC[C@H](Cl)N1 | 256 ± 2 | -62 ± 2 |  |